Calculated reactions and barriers (gas phase, electronic energies; ±0.5 kcal/mol)

reactant: CC(/C=[CH:2]/CCl)=[CH2:1]
product: CC1=C[CH:2](CCl)[CH2:1]1
bonds: formed C1–C2
barrier: 46 kcal/mol
reaction energy: +9 kcal/mol

reactant: C=C(C)/[CH:1]=C/[CH2:2][Cl:3]
product: C=C(C)[CH:1](C=[CH2:2])[Cl:3]
bonds: broken C2–Cl3; formed C1–Cl3
barrier: 50 kcal/mol
reaction energy: +5 kcal/mol

reactant: CC(/C=C/[CH2:2][Cl:3])=[CH2:1]
product: C/C(=C/C=[CH2:2])[CH2:1][Cl:3]
bonds: broken C2–Cl3; formed C1–Cl3
barrier: 57 kcal/mol
reaction energy: +1 kcal/mol

reactant: CC(/C=C/[CH2:1]Cl)=[CH2:2]
product: CC(=C/C=[CH:1]/Cl)[CH3:2]
bonds: broken C1–H3; formed C2–H3
barrier: 73 kcal/mol
reaction energy: -1 kcal/mol

reactant: CC(/C=C/[CH2:2]Cl)=[CH2:1]
product: CC(=C/C=[CH:2]\Cl)[CH3:1]
bonds: broken C2–H3; formed C1–H3
barrier: 75 kcal/mol
reaction energy: -1 kcal/mol